Lowest calculated barriers found (electronic energies, gas phase; relative to separate molecules; ±0.7 kcal/mol)

Reactions of CC1(F)OCCN/C1=C\N
1. CC1=C(C(N)F)NCCO1; Ea = 42.1 kcal/mol   reaction energy 0.1 kcal/mol
2. C/C(F)=C(/CN)NCC=O; Ea = 68.5 kcal/mol   reaction energy 15.9 kcal/mol
3. CC1(F)O[CH-]C[NH2+]/C1=C\N; Ea = 81.9 kcal/mol   reaction energy 77.7 kcal/mol
4. C=CN/C(=C\N)C(C)(O)F; Ea = 82.2 kcal/mol   reaction energy 3.9 kcal/mol
5. C/C(F)=C(\C=N)NCCO; Ea = 95.6 kcal/mol   reaction energy 14.1 kcal/mol


Reactions of CCC(Cl)C=O.N#CS/C=C/Br
1. CC/C(Cl)=C\OC(Br)CSC#N; Ea = 39.8 kcal/mol   reaction energy -12.1 kcal/mol


Reactions of BC(C)=C=C=C.OC1OC(=S)O1
1. C[C@@]12[BH2-][O+]3[C@H](O)O[C@]31SCC#C2; Ea = 27.9 kcal/mol   reaction energy 1.2 kcal/mol